Lowest calculated barriers found (electronic energies, gas phase; reactants and products apart; from a machine-learned potential)

# C/N=C(C)/C(O)=C(/C)N

| product | barrier (kJ/mol) | reaction energy (kJ/mol) | kind |
|---|---|---|---|
| CN/C(C)=C(/O)C(C)=N | 32 ± 3 | -1 ± 3 | [1,5] hydrogen shift |
| C/N=C(\C)C(O)C(C)=N | 248 ± 3 | -9 ± 3 | [1,3] hydrogen shift |

# CC/C(C)=C(\O)CC(C)(N)O

| product | barrier (kJ/mol) | reaction energy (kJ/mol) | kind |
|---|---|---|---|
| C=C(O)C(C)CC.CC(N)=O | 174 ± 3 | 9 ± 3 |  |
| C=C(O)C(C)CC.CC(=N)O | 222 ± 3 | 53 ± 3 |  |
| CC/C(C)=C(O)/C=C(\C)N.O | 254 ± 3 | 71 ± 3 | loss of water |
| CC[C@H](C)C(=O)C[C@@](C)(N)O | 276 ± 3 | -42 ± 3 |  |
| CC(N)=O.CC/C(C)=C(/C)O | 319 ± 3 | 9 ± 3 |  |
| C=C(N)O.CC/C(C)=C(/C)O | 334 ± 3 | 108 ± 3 |  |

# O=C1C2=C1OCNSC2

| product | barrier (kJ/mol) | reaction energy (kJ/mol) | kind |
|---|---|---|---|
| C=NSCC1=C(O)C1=O | 165 ± 3 | 26 ± 3 |  |
| NCOC1=C(C=S)C1=O | 275 ± 3 | 18 ± 3 |  |
| OC1=C2OCNSC=C12 | 334 ± 3 | 116 ± 3 | [1,5] hydrogen shift |

# C=C1CCNC1=S

| product | barrier (kJ/mol) | reaction energy (kJ/mol) | kind |
|---|---|---|---|
| C=C1CCN=C1S | 170 ± 2 | 42 ± 2 | [1,3] hydrogen shift |
| CC1=C([S-])[NH+]=CC1 | 340 ± 2 | 101 ± 2 | [1,4] hydrogen shift |
| C=C1[CH-]C[NH2+]C1=S | 356 ± 2 | 299 ± 9 | hydrogen shift |
| C=C(C=S)CC=N | 382 ± 2 | 113 ± 2 |  |
| C1CC2CSC2=N1 | 410 ± 3 | 87 ± 2 |  |

# [BH3-]/[O+]=C(C)/C=C\F

| product | barrier (kJ/mol) | reaction energy (kJ/mol) | kind |
|---|---|---|---|
| BOC(C)/C=C\F | 73 ± 2 | -141 ± 2 | [1,3] hydrogen shift |

# C/C(Cl)=C\C=C=O

| product | barrier (kJ/mol) | reaction energy (kJ/mol) | kind |
|---|---|---|---|
| CC1(Cl)C=CC1=O | 132 ± 2 | 13 ± 2 | ring closure (ring of 4) |
| C=C(Cl)/C=C\C=O | 150 ± 2 | 19 ± 2 | [1,5] hydrogen shift |
| C=C(Cl)C1CC1=O | 286 ± 2 | 101 ± 2 |  |
| C=C=CC=C=O.Cl | 312 ± 2 | 142 ± 2 | loss of hydrogen chloride |
| OC1=CC=C(Cl)C1 | 328 ± 2 | -34 ± 2 |  |

# CNC1=C(F)C1.N#CN=C=O

| product | barrier (kJ/mol) | reaction energy (kJ/mol) | kind |
|---|---|---|---|
| C=C(F)C(=[NH+]\C)/C([O-])=N\C#N | 32 ± 3 | -179 ± 3 |  |
| CNC1=CC1(F)C(=N)N=C=O | 55 ± 3 | -173 ± 3 | addition |
| CN(C(=O)N=C=N)C1=C(F)C1 | 117 ± 3 | -88 ± 3 | addition |
| CNC1=CC1(F)O/C=N\C#N | 120 ± 3 | -98 ± 3 | addition |

# O[C@]1(C=S)[C@H]2CCO[C@H]21

| product | barrier (kJ/mol) | reaction energy (kJ/mol) | kind |
|---|---|---|---|
| OC(=C=S)C1CCOC1 | 123 ± 9 | 5 ± 3 |  |
| O/C(=C\S)C1C=CCO1 | 190 ± 3 | -54 ± 3 |  |
| O[C@@H](C=S)[C@H]1C=CCO1 | 239 ± 9 | -39 ± 3 |  |
| O[C@]12[C@@H](S)[C@@H]3C[C@H]1[C@H]2O3 | 243 ± 3 | -55 ± 3 |  |